Calculated reactions, lowest barriers found (gas phase, electronic energies; products apart)

product, reaction energy, barrier (eV)

Reactions of C=C(S)C(O)=C=CCCF
C=C1SC1(O)/C=C\CCF	-0.23 ± 0.03	1.10 ± 0.03
CC(=[SH+])C([O-])=C=CCCF	1.14 ± 0.09	2.02 ± 0.03  ([1,4] hydrogen shift)
CC(=S)C(O)=C=CCCF	-0.42 ± 0.03	2.33 ± 0.03  ([1,3] hydrogen shift)
C=C=S.OC#CCCCF	1.58 ± 0.03	2.52 ± 0.03
C=C1SC(CCCF)=C1O	-0.57 ± 0.03	2.68 ± 0.03